Computed reactions and their energies (gas phase, no zero-point energy; reactants and products apart; closed-shell steps only; ±0.03 eV)

CC1N=[C:1](F)[S:2]1.NNC(=O)[NH2:3] → CC(/N=[C:1](/F)[NH:3]C(=O)NN)[SH:2] (two become one): broken C1–S2, N3–H4; formed C1–N3, S2–H4; reaction energy -0.65 eV

C[CH:1]1N=[C:2](F)S1.NN[C:3](N)=[O:4] → C[C:1]1=N[C@@:2](F)([C@@:3](N)(NN)[OH:4])S1 (addition): broken C1–H5; formed C2–C3, H5–O4; reaction energy +0.32 eV

* * *

C/[C:1](CN)=N\[OH:2].CS[C:3](Br)=[NH:4] → CS[C@:3](Br)([C@:1](C)(CN)N=[O:2])[NH2:4] (addition): broken O2–H5; formed C1–C3, H5–N4; reaction energy +0.23 eV

* * *

CC(C1=N[CH2:1][CH2:2]1)N(C)C → CC(C(N=[CH2:1])=[CH2:2])N(C)C (ring opening): broken C1–C2; reaction energy -0.03 eV

CC(N(C)C)[C:1]1=[N:2][CH2:3][CH2:4]1 → CC(N(C)C)[C:1]#[N:2].[CH2:3]=[CH2:4] (retro-[2+2] cycloaddition): broken C1–C4, N2–C3; reaction energy -0.04 eV

CN(C)[CH:1](C)[C:2]1=NC[CH2:3]1 → CN(C)[C:1](C)=[C:2]=NC[CH3:3] (rearrangement): broken C1–H4, C2–C3; formed C3–H4; reaction energy +0.21 eV